Calculated reaction path (gas phase, no zero-point energy; machine-learned potential, ±2 kJ/mol)

C=C(F)CC(C)(C)N → C=C(C)F.CC(C)=N

20
reactant, positions in Å
C 0.828 -0.830 2.517
C 1.017 -0.920 1.207
F 2.283 -0.892 0.731
C -0.007 -1.035 0.137
C -0.337 0.293 -0.593
C 0.896 0.864 -1.281
C -1.418 0.003 -1.625
N -0.856 1.320 0.310
H 1.663 -0.740 3.194
H -0.175 -0.869 2.912
H -0.927 -1.412 0.585
H 0.336 -1.772 -0.593
H 0.611 1.750 -1.848
H 1.335 0.133 -1.960
H 1.657 1.150 -0.557
H -1.672 0.916 -2.159
H -2.322 -0.376 -1.143
H -1.080 -0.745 -2.343
H -0.182 1.517 1.040
H -1.696 0.991 0.771

20
transition state, 204 kJ/mol above the reactant
C 0.594 -0.400 2.214
C 1.016 -1.087 1.067
F 2.330 -0.979 0.764
C 0.189 -1.498 0.056
C -0.382 0.565 -0.581
C 0.892 0.942 -1.286
C -1.528 0.126 -1.454
N -0.627 1.219 0.554
H 1.363 -0.070 2.900
H -0.309 -0.773 2.679
H -0.826 -1.755 0.316
H 0.609 -1.951 -0.830
H 0.734 1.887 -1.810
H 1.191 0.189 -2.012
H 1.698 1.088 -0.571
H -1.888 0.984 -2.026
H -2.356 -0.254 -0.857
H -1.225 -0.643 -2.161
H 0.072 0.685 1.489
H -1.590 1.072 0.852

20
product, 48 kJ/mol relative to the reactant
C 0.831 -0.852 2.146
C 1.137 -1.439 0.820
F 2.340 -1.041 0.350
C 0.402 -2.256 0.077
C -0.681 1.250 -0.599
C 0.690 1.445 -1.172
C -1.697 0.630 -1.517
N -0.909 1.608 0.604
H 1.623 -1.097 2.853
H -0.112 -1.240 2.519
H -0.558 -2.585 0.441
H 0.758 -2.607 -0.879
H 0.642 2.099 -2.043
H 1.103 0.491 -1.501
H 1.349 1.883 -0.428
H -1.809 1.233 -2.418
H -2.666 0.534 -1.031
H -1.358 -0.358 -1.831
H 0.753 0.232 2.064
H -1.881 1.419 0.847

Changing bonds at start, saddle and product (Å; atoms numbered as listed): C4–C5 1.55, 2.23, 3.73; N8–H19 1.01, 1.28, 2.61; C1–H19 2.95, 1.41, 1.09


CC(=C=CO)C(C)ON=N → CC(=C=CO)C(C)O.N#N (loss of nitrogen)

20
reactant, positions in Å
C 1.006 0.007 1.884
C 0.009 -0.163 0.771
C -1.274 -0.339 0.986
C -2.553 -0.517 1.206
O -3.184 -1.726 1.356
C 0.570 -0.131 -0.631
C -0.441 -0.309 -1.737
O 1.224 1.151 -0.759
N 2.264 1.060 -1.707
N 2.796 2.142 -1.914
H 1.479 0.986 1.818
H 1.796 -0.742 1.801
H 0.526 -0.091 2.854
H -3.245 0.307 1.290
H -2.522 -2.420 1.296
H 1.353 -0.891 -0.706
H -0.924 -1.281 -1.660
H -1.205 0.464 -1.679
H 0.060 -0.243 -2.702
H 2.342 2.878 -1.350

20
transition state, 98 kJ/mol above the reactant
C 1.006 0.021 1.786
C -0.025 -0.163 0.706
C -1.304 -0.294 0.967
C -2.580 -0.449 1.218
O -3.214 -1.652 1.424
C 0.507 -0.207 -0.718
C -0.569 -0.209 -1.788
O 1.414 0.850 -0.919
N 3.230 1.126 -1.488
N 3.040 2.261 -1.461
H 1.464 1.005 1.701
H 1.804 -0.715 1.679
H 0.558 -0.080 2.771
H -3.270 0.378 1.285
H -2.555 -2.347 1.367
H 1.104 -1.125 -0.803
H -1.245 -1.054 -1.668
H -1.156 0.707 -1.727
H -0.102 -0.263 -2.769
H 1.968 2.348 -1.144

20
product, -299 kJ/mol relative to the reactant
C 0.996 -0.185 1.810
C -0.050 -0.211 0.729
C -1.338 -0.181 0.988
C -2.620 -0.149 1.246
O -3.428 -1.242 1.448
C 0.478 -0.246 -0.693
C -0.596 -0.365 -1.753
O 1.308 0.891 -0.927
N 4.457 1.683 -1.887
N 3.796 2.548 -1.752
H 1.651 0.674 1.675
H 1.621 -1.078 1.746
H 0.542 -0.142 2.796
H -3.176 0.774 1.322
H -2.883 -2.030 1.393
H 1.164 -1.092 -0.771
H -1.173 -1.280 -1.624
H -1.288 0.475 -1.692
H -0.133 -0.372 -2.737
H 0.744 1.669 -0.898

Bond lengths, start to saddle to product (Å; atoms in order): O8–N9 1.41, 1.92, 3.39; N10–H20 1.03, 1.12, 3.29; O8–H20 2.14, 1.61, 0.96


C#CC1CN1CC → C=C=CC/N=C/C

16
reactant, positions in Å
C -0.080 1.156 -2.388
C -0.166 1.264 -1.191
C -0.226 1.394 0.244
C -1.428 0.898 0.974
N -0.158 0.209 1.114
C -0.062 -1.086 0.448
C 1.389 -1.420 0.166
H -0.016 1.063 -3.445
H 0.296 2.254 0.641
H -1.774 1.430 1.848
H -2.192 0.424 0.369
H -0.496 -1.818 1.129
H -0.645 -1.108 -0.480
H 1.827 -0.680 -0.502
H 1.962 -1.432 1.091
H 1.471 -2.398 -0.308

16
transition state, 150 kJ/mol above the reactant
C -0.396 0.517 -1.979
C -0.504 1.535 -1.238
C -0.399 1.851 0.085
C -1.169 1.016 1.053
N 0.070 0.284 0.984
C 0.113 -0.831 0.203
C 1.394 -1.626 0.298
H -0.707 0.081 -2.907
H 0.256 2.620 0.461
H -1.349 1.456 2.027
H -2.049 0.530 0.634
H -0.809 -1.420 0.170
H 0.094 -0.395 -1.048
H 2.249 -0.957 0.208
H 1.462 -2.139 1.255
H 1.446 -2.370 -0.496

16
product, -77 kJ/mol relative to the reactant
C -0.860 1.354 -3.132
C -0.507 1.482 -1.880
C -0.175 1.598 -0.621
C -0.768 0.740 0.464
N 0.297 0.084 1.209
C 0.300 -1.184 1.203
C 1.337 -1.973 1.930
H -1.684 1.924 -3.540
H 0.568 2.327 -0.322
H -1.307 1.378 1.167
H -1.477 0.028 0.029
H -0.469 -1.748 0.660
H -0.334 0.680 -3.794
H 2.045 -1.303 2.410
H 0.868 -2.608 2.682
H 1.868 -2.631 1.240

Bond lengths, start to saddle to product (Å; atoms in order): C3–N5 1.47, 1.87, 2.42; C6–H13 1.10, 1.33, 5.37; C1–H13 3.02, 1.39, 1.08